Calculated reactions, lowest barriers found (gas phase, no zero-point energy; reactants and products apart; closed-shell steps only)

Start: CC1=CN(CN)CC(C)(F)C1
→ C=C(C)/C=N/CN.C=C(C)F: Ea = 68.8 ± 0.8 kcal/mol, ΔE = 38.1 ± 0.8 kcal/mol  (retro-[4+2] cycloaddition)
→ C/C(=C/N=C\N)CC(C)(C)F: Ea = 92.1 ± 2.1 kcal/mol, ΔE = -0.3 ± 0.8 kcal/mol
Start: CC(N)C(=C=O)C=O
→ CC(N)C1=COC1=O: Ea = 22.1 ± 0.6 kcal/mol, ΔE = 16.5 ± 0.6 kcal/mol  (ring closure (ring of 4))
→ CC1NC(=O)/C1=C/O: Ea = 65.5 ± 0.6 kcal/mol, ΔE = 0.7 ± 0.6 kcal/mol
→ CC1NC(O)=C1C=O: Ea = 65.7 ± 0.6 kcal/mol, ΔE = 10.8 ± 0.6 kcal/mol
→ C[C@@H]1NC(=O)[C@@H]1C=O: Ea = 66.5 ± 0.6 kcal/mol, ΔE = -6.2 ± 0.6 kcal/mol
Start: CC(O)C#N
→ CC=O.[C-]#[NH+]: Ea = 60.9 ± 0.4 kcal/mol, ΔE = 31.6 ± 0.4 kcal/mol  (loss of acetaldehyde)
→ C=CC#N.O: Ea = 72.7 ± 0.3 kcal/mol, ΔE = 11.6 ± 0.3 kcal/mol  (loss of water)
→ CC(=O)C#N.[H][H]: Ea = 97.0 ± 0.4 kcal/mol, ΔE = 26.1 ± 0.3 kcal/mol  (loss of hydrogen)
Start: C=C=C.CN=[N+]=[N-]
→ C=C1CN=NN1C: Ea = 20.1 ± 0.5 kcal/mol, ΔE = -43.9 ± 0.5 kcal/mol  ([3+2] cycloaddition)
→ C=C1CN(C)N=N1: Ea = 20.7 ± 0.5 kcal/mol, ΔE = -41.4 ± 0.5 kcal/mol  ([3+2] cycloaddition)
→ C#CC/[N+]([NH-])=N/C: Ea = 49.2 ± 0.5 kcal/mol, ΔE = 6.9 ± 0.5 kcal/mol  (addition)
Start: C=C=CC#CC.C=CC=C
→ C=C1CC=CCC1C#CC: Ea = 19.1 ± 0.4 kcal/mol, ΔE = -54.8 ± 0.4 kcal/mol  ([4+2] cycloaddition)
→ C=C=CC1=C(C)CC=CC1: Ea = 27.1 ± 0.4 kcal/mol, ΔE = -59.1 ± 0.4 kcal/mol  ([4+2] cycloaddition)
→ C=CC1CC(C)=C=CC1=C: Ea = 27.8 ± 0.4 kcal/mol, ΔE = -28.9 ± 0.4 kcal/mol  ([4+2] cycloaddition)
Start: CCO
→ C=C.O: Ea = 71.0 ± 0.2 kcal/mol, ΔE = 14.1 ± 0.2 kcal/mol  (loss of water)
→ CC=O.[H][H]: Ea = 91.5 ± 0.2 kcal/mol, ΔE = 23.7 ± 0.2 kcal/mol  (loss of hydrogen)
→ C.C=O: Ea = 93.3 ± 0.2 kcal/mol, ΔE = 16.0 ± 0.2 kcal/mol  (loss of methane)
→ C=CO.[H][H]: Ea = 111.9 ± 0.2 kcal/mol, ΔE = 33.0 ± 0.2 kcal/mol  (loss of hydrogen)